FC(F)C1=CC1 with 8 partners: lowest computed barriers found (gas phase, no zero-point energy; relative to the pair in contact; products in contact; ±2 kJ/mol)

barrier and reaction energy in kJ/mol
cyanide → N#CC1C[C-]1C(F)F   42   -89
ammonium → C=C([CH2+])C(F)F.N   103   40
hydroxide → OC1C[C-]1C(F)F   27   -113
tert-butyl cation → CC(C)(C)F.F[CH+]C1=CC1   45   37
hydronium → F.F[CH+]C1=CC1.O   25   15
methanethiolate → CSC1C[C-]1C(F)F   25   -50
acetylium → C=C[C+](C(C)=O)C(F)F   32   -71
methaniminium → C[NH2+]C1(C(F)F)C=C1   82   -92